Calculated barriers (gas phase, electronic energies; relative to separate molecules; closed-shell steps only)

product, barrier (eV)

CNSC=O.CSC(C)=N
CSC(C)(N)N(C)SC=O	1.86 ± 0.03  (addition)
CC(=N)SCC=O.CNS	3.26 ± 0.03
CN1OCC1=O.O[C@H]1C(=S)[C@H]1Cl
CN1OC=C1O[C@@]1(S)[C@@H](Cl)[C@H]1O	1.35 ± 0.04  (addition)
C=NC(C)C=S.CN1CNOC1
C=NC(C)CSN1CN(C)CO1	1.69 ± 0.04  (addition)
CCC(=O)OC(C)=C=O
CC1(C=O)CCC(=O)O1	2.42 ± 0.02
C=C=C=O.CCC(=O)O	2.55 ± 0.02
C/C=C1\OC(=O)C(C)O1	2.58 ± 0.02
C=C1OC(CC)OC1=O	2.77 ± 0.02
CC(O)=C=O.CC=C=O	3.18 ± 0.02
C/C=C(/O)OC(C)=C=O	3.32 ± 0.02  ([1,3] hydrogen shift)
C/C=C(\O)OC(C)=C=O	3.46 ± 0.02  ([1,3] hydrogen shift)